Computed reactions, easiest found (gas phase, no zero-point energy; ±3 kJ/mol)

{
 "reactant": "C/N=N\\C1=C(Cl)CC1Cl",
 "reactions_kj_mol": [
  {
   "product": "C=N/N=C1/[C@H](Cl)C[C@@H]1Cl",
   "barrier": 163,
   "reaction_energy": -54,
   "type": "[1,5] hydrogen shift"
  },
  {
   "product": "C=[NH+][N-]C1=C(Cl)CC1Cl",
   "barrier": 243,
   "reaction_energy": 15,
   "type": "[1,2] hydrogen shift"
  }
 ]
}